Addition, calculated reaction energy and barrier (electronic energies, gas phase; relative to separate molecules; closed-shell steps only; from a machine-learned potential)

reaction energy, barrier in kcal/mol
C=CC=C.CC(=O)OC(=O)C[SiH3]>>C=CCCO/C(=C\[SiH3])OC(C)=O  5.8 ± 0.8  47.6 ± 0.8
CC(=O)OCF.c1c[nH]cn1>>CC(=O)O[C@@H](F)[C@H]1N=CCN1  2.4 ± 0.8  70.9 ± 0.8
C=CC=C.CC(=O)CF>>C=C=CCOC(C)CF  12.5 ± 0.6  55.4 ± 0.6
C#CC(C)N=C.N=C1CC1>>C=NC(C)=C=CC1(N)CC1  -38.4 ± 0.7  28.2 ± 0.7
COCC(=O)OC(C)=O.NO>>COCC(O)(ON)OC(C)=O  -11.6 ± 0.8  34.0 ± 0.8
C=COC.CC(=O)OC(=O)CF>>C=C(OCCOC)OC(=O)CF  10.5 ± 0.8  54.1 ± 0.8
C1=CCC=C1.CC(=O)CC(=O)OC(C)=O>>C=C(OC(=O)CC(C)=O)OC1C=CCC1  10.8 ± 0.6  43.9 ± 0.6
C=CCF.CP(C)C>>CC(CF)CP(C)C  -24.8 ± 0.6  88.6 ± 0.6
C#CCCF.C=CC(=C)C>>C=CC(C)(C)C=C=CCF  -20.7 ± 0.7  37.2 ± 0.7
C#[N+][O-].OB(O)CF>>O/N=C\OB(O)CF  -23.3 ± 0.6  33.6 ± 0.6
C=CCCC#N.N=C1[C@@H](N)[C@H]1S>>N#CCCCCNC1=C(S)C1N  -11.4 ± 0.8  47.5 ± 0.8
NC(=O)CF.O=CO>>NC(O)(CF)OC=O  3.7 ± 0.6  11.7 ± 0.6
CC(=O)OC(C)=O.P>>CC(=O)OC(C)OP  -12.9 ± 0.6  66.1 ± 0.6
C1=CCC=C1.OB(O)CF>>OB(O)[C@@H](F)[C@@H]1C=CCC1  -20.3 ± 0.7  52.4 ± 2.1
C#CCCC(=O)OC(C)=O.N>>C#CCCC(N)(O)OC(C)=O  -9.0 ± 0.8  36.1 ± 0.8